Calculated reactions, lowest barriers found (gas phase, electronic energies; products apart; machine-learned potential)

C=COC(C)/C=C/F
  C/C=C/C(F)CC=O   activation energy 126 ± 2 kJ/mol, energy change -77 ± 2 kJ/mol  ([3,3] sigmatropic shift)
  C/C=C\C(F)CC=O   activation energy 148 ± 2 kJ/mol, energy change -69 ± 2 kJ/mol  ([3,3] sigmatropic shift)
  C=C/C=C/F.CC=O   activation energy 188 ± 2 kJ/mol, energy change 19 ± 2 kJ/mol  (loss of acetaldehyde)
  C/C=C/CF.C=C=O   activation energy 209 ± 2 kJ/mol, energy change 22 ± 2 kJ/mol  (loss of ketene)
  CC=C=CF.CC=O   activation energy 238 ± 3 kJ/mol, energy change 89 ± 2 kJ/mol  (loss of acetaldehyde)
  C/C=[O+]\[C-](C)/C=C/F   activation energy 247 ± 2 kJ/mol, energy change 170 ± 9 kJ/mol  ([1,4] hydrogen shift)
  CC1=CC(F)CCO1   activation energy 283 ± 2 kJ/mol, energy change -123 ± 2 kJ/mol
N=CC(C=O)CC=C(O)O
  C=CC(O)(O)O/C=C/C=N   activation energy 187 ± 3 kJ/mol, energy change 65 ± 3 kJ/mol  ([3,3] sigmatropic shift)
  N=CC(C=O)CC=C=O.O   activation energy 229 ± 3 kJ/mol, energy change 83 ± 3 kJ/mol  (loss of water)
  N=CC(C=O)CCC(=O)O   activation energy 235 ± 3 kJ/mol, energy change -72 ± 3 kJ/mol  ([1,3] hydrogen shift)
  N=C[C@@H]1CO[C@@H](C(=O)O)C1   activation energy 255 ± 3 kJ/mol, energy change -67 ± 3 kJ/mol
  N=C[C@@H]1C=CC(O)(O)[C@@H]1O   activation energy 307 ± 3 kJ/mol, energy change -2 ± 3 kJ/mol
  N=C[C@@]1(C=O)C[C@H]1C(O)O   activation energy 334 ± 9 kJ/mol, energy change 44 ± 3 kJ/mol